Computed reactions and their energies (gas phase, no zero-point energy; reactants and products apart; closed-shell steps only; from a machine-learned potential)

Start: C=C1[SiH2]C1F.C=CCCF

| product | reaction energy (kJ/mol) |
|---|---|
| FC/C=C\CC[C@H]1[SiH2][C@H]1F | -126 ± 3 |
| FCCCCCC1=C(F)[SiH2]1 | -149 ± 3 |
| C[C@H](CCF)CC1=[SiH][C@H]1F | -23 ± 3 |

* * *

Start: COC=C=CC(C)CO

| product | reaction energy (kJ/mol) |
|---|---|
| C/C=C/C=C/OC.C=O | 3 ± 2 |
| C#CCC(C)CO.C=O | 43 ± 2 |
| C#CCOC.C=CCO | 129 ± 2 |
| CO/C=C/[C@H]1OC[C@@H]1C | -31 ± 2 |
| C=O.CCC=C=COC | 79 ± 2 |

* * *

Start: CP(C)C.O=C(O)CC1CO1

| product | reaction energy (kJ/mol) |
|---|---|
| C.CP(C)OC(=O)CC1CO1 | -37 ± 3 |
| CP(C)(C)=CC(O)CC(=O)O | -62 ± 3 |

* * *

Start: C/N=N\C#CCl.F/C=C1\CNO1

| product | reaction energy (kJ/mol) |
|---|---|
| C/N=N/[C][C@]1(Cl)[C@H](F)[C@]12CNO2 | -109 ± 4 |
| C/N=N/[C][C@]1(Cl)[C@@H](F)[C@@]12CNO2 | -110 ± 4 |
| CN1N=C=C(Cl)[C@H](F)[C@]12CNO2 | -159 ± 4 |
| C/N=[N+]1\[C-]=C(Cl)[C@]2(CNO2)[C@@H]1F | -140 ± 4 |
| C=NN(C#CCl)C1(CF)CNO1 | -158 ± 4 |